Calculated reactions (gas phase, no zero-point energy)

Reactions of N/N=C(/Cl)CC=S

| product | barrier (kJ/mol) | kind |
|---|---|---|
| N=N[C@]1(Cl)C[C@@H]1S | 122 ± 2 |  |
| N/N=C(Cl)\C=C\S | 254 ± 2 | [1,3] hydrogen shift |
| N/C(CC=S)=N/Cl | 303 ± 9 |  |
| C=C=S.N/N=C/Cl | 334 ± 9 |  |